Lowest calculated barriers found (electronic energies, gas phase; products apart, ions in contact; ±0.6 kcal/mol)

NC(Cl)(NC=O)C(S)S

| product | barrier (kcal/mol) | reaction energy (kcal/mol) |
|---|---|---|
| N/C(=[NH+]\C=O)C(S)S.[Cl-] | 9.3 | 0.2 |
| NC(Cl)(C=S)NC=O.S | 44.8 | 23.3 |
| N[C@@]1(Cl)N[C@@H](O)S[C@@H]1S | 47.5 | 4.7 |
| NC(Cl)(/N=C/O)C(S)S | 48.0 | 11.4 |